Computed reactant, transition state and product (gas phase, electronic energies; ±0.5 kcal/mol)

CC1C(Cl)=C2NN21 → C[C@@H]1N2C(=N)[C@]12Cl ([1,3] shift of a group)

Start (Å)
C -1.51 0.63 -0.42
C -0.24 -0.16 -0.24
C 1.12 0.37 -0.57
Cl 1.97 0.67 -2.01
C 1.53 0.07 0.71
N 1.41 -1.24 1.25
N 0.21 -0.26 1.21
H -1.67 0.85 -1.47
H -1.44 1.57 0.13
H -2.36 0.07 -0.04
H -0.30 -1.17 -0.64
H 1.64 -1.21 2.24

Saddle point (Å), 3.7 kcal/mol above the start
C -1.55 0.71 -0.41
C -0.32 -0.15 -0.28
C 1.09 0.34 -0.56
Cl 1.99 0.50 -1.99
C 1.40 -0.09 0.69
N 1.77 -1.28 1.29
N 0.10 -0.35 1.18
H -1.69 0.98 -1.45
H -1.42 1.63 0.17
H -2.43 0.18 -0.05
H -0.44 -1.14 -0.73
H 1.85 -1.13 2.30

Product (Å), -65.0 kcal/mol from the start
C -1.53 0.63 -0.79
C -0.48 -0.30 -0.27
C 0.94 0.06 -0.36
Cl 1.62 1.42 -1.15
C 1.36 -0.57 0.86
N 2.31 -1.12 1.46
N 0.14 0.11 1.04
H -1.67 0.48 -1.86
H -1.24 1.66 -0.61
H -2.47 0.44 -0.29
H -0.71 -1.36 -0.35
H 2.08 -1.26 2.45

Changing bonds at start, saddle and product (Å; atoms numbered as listed): N6–N7 1.55, 1.91, 2.54; C3–N7 2.10, 2.11, 1.61